Calculated reactions, lowest barriers found (gas phase, no zero-point energy)

{
  "reactant": "CC1SC/C1=C\\O[SiH3]",
  "reactions_kj_mol": [
    {
      "product": "C=C1[C@@H](C)S[C@@H]1O[SiH3]",
      "barrier": 174,
      "reaction_energy": -1,
      "error": 9,
      "type": "[1,3] shift of a group"
    }
  ]
}